Calculated relative energies of isomers, kcal/mol (gas phase, no zero-point energy; best shapes found; ±0.8 kcal/mol)

isomer,energy
C[C@H]1C[C@@]2(Cl)C[C@@H]1S/C2=C/N,0.0
C=C[C@@H]1C[C@@](C)(Cl)/C(=C\N)S1,11.0
C=C[C@@H]1C[C@@](C)(Cl)[C@H](C=N)S1,12.6
C=C/C=C/C(C)(Cl)/C(S)=C\N,27.9

isomer,energy
CCC(C=O)C(N)=S,0.0
NC(=S)[C@@H]1CC[C@@H]1O,11.7
N/C(S)=C1/CCC1O,28.8